Isomers, calculated energies in kJ/mol (gas phase, no zero-point energy; best shapes found; machine-learned potential)

C=C=C(C)/C(N)=C/C=N  0
C=C=C(C)C(=N)/C=C\N  2 ± 3
C=C1C(C)=C(N)C1C=N  7 ± 3
C=C=C(C)C(=N)CC=N  36 ± 3

---

CC(=N)C(=N)Br  0
C/C=N/C(=N)Br  13 ± 2
C[C@@H]1N2N[C@]12Br  262 ± 2

---

CSC1=NC(C#N)=C=CN1C  0
C#C/C(C#N)=N\C(=N\C)SC  42 ± 3
CSC1N=C(C#N)C#CN1C  183 ± 3

---

C=C(C)C(O)C(=O)Cc1ccc(Cl)cc1  0
C=C1CO[C@@H](Cc2ccc(Cl)cc2)[C@H]1O  35 ± 4
C=C(C)[C@@H]1O[C@@H]2C=C(Cl)C=C[C@H]2CC1=O  114 ± 4
C[C@@]12C[C@H]3C=C(Cl)[C@@H]1C=C3CC(=O)[C@H]2O  137 ± 4